Isomers, calculated energies in kJ/mol (electronic energies, gas phase; best shapes found)

CC(O)CCNNC=O < C[C@H](O)[C@@H]1CNN[C@H]1O < C[C@H](O)[C@@H]1CNN[C@@H]1O < C[C@H](O)[C@@H](C=O)CNN
0, 18 ± 3, 23 ± 3, 66 ± 3

C=C(NC)NCOC=O < CNC1(CC=O)NCO1 < CN1[C@H](O)C[C@@]12NCO2
0, 95 ± 3, 126 ± 3

C[N+]1=CCCC1 < C=[N+]1CCCC1 < C=CC[N+](=C)C
0, 36 ± 2, 121 ± 2

C=C1C(=O)[C@@]2(C[C@@H]1C)C[C@H]2O < C=C(C(=O)C1CC1=O)C(C)C < C=C(/C(O)=C1\CC1=O)C(C)C < C=C(C(=O)C1=C(O)C1)C(C)C
0, 90 ± 2, 154 ± 2, 174 ± 2

CC(=S)CC(C)(C)Cl < CCC(C)(Cl)C(C)=S < CC(=S)C(C)(C)CCl < C=C(S)C(C)(C)CCl < CC1(C)[C@H](Cl)[C@@]1(C)S
0, 8 ± 2, 12 ± 2, 30 ± 2, 58 ± 2

NCC(CCBr)C(=O)C(=O)O < NC[C@H]1CCO[C@@](O)(Br)C1=O < NCC1=C(O)C(O)(Br)OCC1 ≈ NCC(CCO)C(=O)C(=O)Br < C=CC(CN)C(=O)C(O)(O)Br < NCC(CC=O)/C(O)=C(\O)Br
0, 40 ± 3, 69 ± 3, 69 ± 3, 87 ± 3, 117 ± 3

N#CC1OCC(Cl)=C1N < N#C[C@H]1OC[C@@H](Cl)C1=N < N#CCOCC(Cl)C#N < C=C(Cl)C(=N)C(O)C#N < N=C=CC(=N)C(Cl)C=O < N#CC(Cl)COC=C=N
0, 8 ± 3, 24 ± 3, 40 ± 3, 74 ± 3, 146 ± 3

C=C1CNNC(C)=C1C < CC(=[N+]=[N-])C(C)=C(C)C < C=C(C)/C(C)=C(/C)N=N
0, 40 ± 3, 61 ± 3

CC=C=NC(O)NSC < CC=C=NC(NO)SC < C/C=C\[N-]C([NH+]=O)SC
0, 128 ± 3, 211 ± 9

CC1(CF)OC1=[NH2+] < CC([CH+]F)C(N)=O < C/C(CF)=[O+]/[C]N
0, 35 ± 2, 141 ± 2